Computed activation energies (gas phase, no zero-point energy; closed-shell steps only; from a machine-learned potential)

Start: CNC1(C)CCC=C(N)O1
  C/N=C(\C)CCCC(N)=O   Ea = 24 ± 1 kcal/mol
  C/N=C(\C)CC/C=C(/N)O   Ea = 37 ± 1 kcal/mol
  CNC1(C)CCCC(=N)O1   Ea = 64 ± 1 kcal/mol
  CC/C=C(/N)O/C(C)=N\C   Ea = 103 ± 1 kcal/mol
Start: NCCC(O)SCS
  C=S.NCCC(O)S   Ea = 42 ± 1 kcal/mol
  NCCC=O.SCS   Ea = 54 ± 1 kcal/mol
  C=CC(O)SCS.N   Ea = 68 ± 1 kcal/mol
  NCCC=S.OCS   Ea = 76 ± 2 kcal/mol
  NC/C=C\SCS.O   Ea = 80 ± 1 kcal/mol
  C=N.CC(O)SCS   Ea = 112 ± 1 kcal/mol
Start: N=CC(ON)OCCCO
  C=CCOC(C=N)ON.O   Ea = 73 ± 1 kcal/mol
  C=O.CCOC(C=N)ON   Ea = 94 ± 1 kcal/mol
Start: CN1CCCC(C)(C)C1
  C=CCC(C)(C)CNC   Ea = 75 ± 1 kcal/mol
  C.C=NCCCC(=C)C   Ea = 102 ± 2 kcal/mol
  C=NCC(C)(C)CCC   Ea = 118 ± 1 kcal/mol
Start: CS/C(=C\N)C1CN1
  C=[NH+][CH-]/C(=C/N)SC   Ea = 39 ± 1 kcal/mol
  CSC1=CCNC1N   Ea = 46 ± 2 kcal/mol
  CS/C(=C/C=N)CN   Ea = 61 ± 2 kcal/mol
  CS/C(=C\N)C(C)=N   Ea = 66 ± 2 kcal/mol
  C/N=C/C(=C/N)SC   Ea = 67 ± 1 kcal/mol
  C=NC/C(=C/N)SC   Ea = 71 ± 1 kcal/mol
  C.N=CC(=S)C1CN1   Ea = 78 ± 1 kcal/mol
Start: CC1=C[C@]2(S)C[C@@H]2[C@H]1C
  CC1=C(C)CCC(S)=C1   Ea = 52 ± 1 kcal/mol
  CC1=CCC(S)=CC1C   Ea = 53 ± 1 kcal/mol
  CC1=CC(=S)CCC1C   Ea = 56 ± 1 kcal/mol
  CC1=CC(=S)[C@H](C)[C@H]1C   Ea = 57 ± 1 kcal/mol
  C[C@H]1C=C(S)C=C[C@H]1C   Ea = 67 ± 1 kcal/mol
  C[C@H]1[C@H](C)[C@H]2S[C@]23C[C@H]13   Ea = 70 ± 1 kcal/mol
Start: C=NC1=CCC1S
  C=C/C(=C/S)N=C   Ea = 34 ± 1 kcal/mol
  CN=C=CCC=S   Ea = 40 ± 1 kcal/mol
  C=N[C@]12CC[C@H]1S2   Ea = 50 ± 1 kcal/mol
  C1=C2NCSC2C1   Ea = 50 ± 2 kcal/mol
  S[C@H]1C[C@H]2CN=C21   Ea = 53 ± 1 kcal/mol
  C=N/C(C=S)=C/C   Ea = 68 ± 1 kcal/mol
  C=N/C=C/CC=S   Ea = 71 ± 1 kcal/mol
Start: CCC(C)/C(=C\Cl)CS
  CC[C@H](C)[C@@]1(CCl)CS1   Ea = 52 ± 1 kcal/mol
  CC[C@H]1C[C@@]1(CS)CCl   Ea = 88 ± 2 kcal/mol